Computed reactions and their energies (gas phase, electronic energies; reactants and products apart; from a machine-learned potential, ±2 kJ/mol)

C#CC=C.c1cc[nH]c1
1. C=CC1=C[C@H]2C=C[C@@H]1N2; energy change -32 kJ/mol
2. C1=CC[C@H]2C=CN[C@H]2C=1; energy change 25 kJ/mol
3. C=C=C=CC1CC=CN1; energy change 30 kJ/mol
4. CC=C=Cc1ccc[nH]1; energy change -131 kJ/mol
5. C=CC(=C)C1C=CN=C1; energy change -87 kJ/mol
6. C=C=CCc1ccc[nH]1; energy change -109 kJ/mol
7. C=C=CCn1cccc1; energy change -81 kJ/mol
8. C=CC(=C)n1cccc1; energy change -145 kJ/mol
9. C#CC(=C)C1C=CCN1; energy change 13 kJ/mol

* * *

C#CCN.C=C/C=C\OC
1. COC1C=CCC(CN)=C1; energy change -234 kJ/mol
2. C#CCNC/C=C\COC; energy change -33 kJ/mol

* * *

C=C(N=N)C(C)C=O
1. CC(C=O)C1=NNC1; energy change 28 kJ/mol
2. C/C=C(\C)N=N.[C-]#[O+]; energy change -15 kJ/mol
3. C/C=C(/C)N=N.[C-]#[O+]; energy change -14 kJ/mol
4. C[C@H]1C2=NN[C@H]1OC2; energy change 183 kJ/mol
5. C[C@H]1C2=NN[C@@H]1OC2; energy change 184 kJ/mol
6. CC1=C(N=N)COC1; energy change -3 kJ/mol
7. C=C(N=N)/C(C)=C\O; energy change 12 kJ/mol

* * *

Br.C#CC(C)=O
1. CC(O)=C=CBr; energy change -45 kJ/mol
2. C#CC(C)(O)Br; energy change -34 kJ/mol
3. C=C(Br)C(C)=O; energy change -144 kJ/mol
4. C#C.CC(=O)Br; energy change -8 kJ/mol
5. CC(=O)/C=C/Br; energy change -147 kJ/mol
6. C=C=C(C)OBr; energy change 108 kJ/mol

* * *

NC(Br)=C=C=CCF
1. Br.N=C=C=C=CCF; energy change 89 kJ/mol
2. N=C(Br)C#CCCF; energy change -53 kJ/mol
3. N=C(Br)C=C=CCF; energy change -65 kJ/mol
4. N=C=C(Br)/C=C/CF; energy change -59 kJ/mol
5. C=C=C=C=C(N)Br.F; energy change 85 kJ/mol

* * *

C=CCC(=O)CCC(=O)C#N
1. C=CCC1=CCC(=O)O1.[C-]#[NH+]; energy change 94 kJ/mol
2. C#C.C=C(O)CCC(=O)C#N; energy change 208 kJ/mol
3. C=CCC(=O)C/C=C(\O)C#N; energy change 18 kJ/mol